Computed reactions, easiest found (electronic energies, gas phase; products apart; closed-shell steps only)

reaction, barrier, reaction energy (kcal/mol)
O=CC(CCO)CC1CC1 >> C=CCCC(C=O)CCO  72.5 ± 2.0  -6.0 ± 0.4
O=CC(CCO)CC1CC1 >> C=O.OCC/C=C\C1CC1  73.2 ± 0.5  32.8 ± 0.4
O=CC(CCO)CC1CC1 >> C=C(C)CC(C=O)CCO  73.4 ± 2.0  -7.8 ± 0.4
O=CC(CCO)CC1CC1 >> O/C=C(\CCO)CC1CC1  74.2 ± 0.4  4.9 ± 0.4
O=CC(CCO)CC1CC1 >> CC1CC1.O=C=CCCO  87.7 ± 2.0  22.3 ± 0.4
O=CC(CCO)CC1CC1 >> C=O.CC(C=O)CC1CC1  96.3 ± 0.4  18.6 ± 0.4
COCC(C=O)CC(=O)O >> COC[C@H]1CC(=O)O[C@@H]1O  44.5 ± 0.4  -5.2 ± 0.4
COCC(C=O)CC(=O)O >> C=O.CO/C=C\CC(=O)O  72.4 ± 0.4  28.9 ± 0.4
COCC(C=O)CC(=O)O >> COC/C=C/C(=O)O.[C-]#[O+].[H][H]  73.5 ± 0.4  36.0 ± 0.4
COCC(C=O)CC(=O)O >> COCC(C)C=O.O=C=O  76.0 ± 0.4  -4.8 ± 0.4
COCC(C=O)CC(=O)O >> COCCCC(=O)OC=O  85.2 ± 0.4  3.6 ± 0.4
COCC(C=O)CC(=O)O >> C.O=CC(C=O)CC(=O)O  90.0 ± 2.0  2.0 ± 0.4
O=CCCc1ccc(F)cc1 >> C=Cc1ccc(F)cc1.C=O  72.4 ± 0.8  29.7 ± 0.8
O=CCCc1ccc(F)cc1 >> FC1=C[C@H]2O[C@@H]3CCC2=C[C@H]13  85.7 ± 0.8  78.0 ± 0.8
O=CCCc1ccc(F)cc1 >> C=C1C=CC(F)=CC1.C=C=O  87.7 ± 0.8  53.1 ± 0.8
CC(C=O)CCl >> C=CC.O=CCl  57.3 ± 0.4  19.9 ± 0.4
CC(C=O)CCl >> C=C(C)C=O.Cl  58.7 ± 0.4  13.1 ± 0.4
CC(C=O)CCl >> C/C(=C/O)CCl  73.2 ± 0.4  7.1 ± 0.4
CC(C=O)CCl >> C/C(=C\O)CCl  73.7 ± 0.4  6.2 ± 0.4
CC(C=O)CCl >> CCC(Cl)C=O  75.2 ± 0.4  0.7 ± 0.4
CC(C=O)CCl >> CC(Cl)CC=O  76.7 ± 0.4  -1.7 ± 0.4
CC(C=O)CCl >> C[C@H]1[C@H](O)[C@H]1Cl  78.0 ± 0.5  19.5 ± 0.4
CC(C=O)CCl >> C/C=C/Cl.C=O  80.7 ± 0.4  31.2 ± 0.4
CC(C=O)CCl >> C=CCCl.C=O  81.1 ± 0.5  32.9 ± 0.4
CC(C=O)CCl >> C/C=C\Cl.C=O  81.8 ± 0.4  30.6 ± 0.4
O=CC(CCO)C1CC1 >> O[C@H]1OCC[C@H]1C1CC1  35.7 ± 0.4  -7.1 ± 0.4
O=CC(CCO)C1CC1 >> C=CC(C=O)C1CC1.O  72.1 ± 0.4  14.0 ± 0.4
O=CC(CCO)C1CC1 >> C1=CC1.O/C=C/CCO  76.3 ± 0.4  60.6 ± 0.4
O=CC(CCO)C1CC1 >> O=COCCCC1CC1  80.8 ± 0.4  -11.5 ± 0.4
O=CC(CCO)C1CC1 >> C=O.CC(C=O)C1CC1  95.4 ± 0.4  19.1 ± 0.4
NC(=O)CC(C=O)C1CC1 >> NC1(O)CC(C2CC2)=CO1  40.9 ± 0.7  16.6 ± 0.7
NC(=O)CC(C=O)C1CC1 >> O=C1C[C@H](C2CC2)[C@H](O)N1  47.0 ± 0.7  -5.7 ± 0.7
NC(=O)CC(C=O)C1CC1 >> NC1=C[C@H](C2CC2)[C@H](O)O1  49.7 ± 0.8  19.6 ± 0.7
NC(=O)CC(C=O)C1CC1 >> N.O=C=CC(C=O)C1CC1  77.7 ± 0.7  40.3 ± 0.7
NC(=O)CC(C=O)C1CC1 >> C1=CC1.NC(=O)C/C=C/O  78.9 ± 0.7  62.5 ± 0.7
NC(=O)CC(C=O)C1CC1 >> CC(C=O)C1CC1.N=C=O  86.6 ± 0.7  17.5 ± 0.7
O=CC(CC(F)(F)F)c1ccc(C(F)(F)F)cc1 >> O/C=C(\CC(F)(F)F)c1ccc(C(F)(F)F)cc1  71.2 ± 1.3  4.9 ± 1.3
O=CC(CC(F)(F)F)c1ccc(C(F)(F)F)cc1 >> O/C=C(/CC(F)(F)F)c1ccc(C(F)(F)F)cc1  72.6 ± 1.3  4.3 ± 1.3
O=CC(CC(F)(F)F)c1ccc(C(F)(F)F)cc1 >> FC(F)(F)CCc1ccc(C(F)(F)F)cc1.[C-]#[O+]  78.0 ± 1.3  -1.6 ± 1.3
NC(C=O)C[SiH3] >> NC1CO[SiH2]C1  47.1 ± 0.4  -33.7 ± 0.4
NC(C=O)C[SiH3] >> N[C@H]1C[C@@H]1O[SiH3]  52.4 ± 0.5  -2.7 ± 0.4
NC(C=O)C[SiH3] >> O[C@H]1N[C@H]1C[SiH3]  60.2 ± 0.4  18.8 ± 0.4
NC(C=O)C[SiH3] >> O=CC1C[SiH2]N1.[H][H]  67.1 ± 0.4  16.1 ± 0.4
NC(C=O)C[SiH3] >> N/C(=C/O)C[SiH3]  74.5 ± 0.5  7.3 ± 0.4
O=CC(CF)Cc1ccc(Cl)cc1 >> C=C(C=O)Cc1ccc(Cl)cc1.F  57.9 ± 0.9  6.8 ± 0.9
O=CC(CF)Cc1ccc(Cl)cc1 >> C=C1C=CC(Cl)=CC1.O=C/C=C\F  76.2 ± 0.9  53.3 ± 0.9
O=CC(CF)Cc1ccc(Cl)cc1 >> FC[C@H]1CC2=C[C@@H]3C(Cl)=C[C@H]2O[C@H]13  85.8 ± 1.0  77.3 ± 1.0
O=CC(CF)Cc1ccc(Cl)cc1 >> O=C[C@H]1CC2=CCC(Cl)=C[C@@H]2[C@H]1F  98.4 ± 0.9  14.9 ± 0.9
O=CC(CCl)C(F)F >> C=CC(F)F.O=CCl  58.3 ± 0.6  18.3 ± 0.6
O=CC(CCl)C(F)F >> C=C(C=O)C(F)F.Cl  60.9 ± 0.6  15.1 ± 0.6
O=CC(CCl)C(F)F >> F.O=C/C(=C\F)CCl  63.8 ± 0.6  16.8 ± 0.6
O=CC(CCl)C(F)F >> O/C=C(/CCl)C(F)F  68.3 ± 0.6  6.7 ± 0.6
O=CC(CCl)C(F)F >> CC(Cl)(C=O)C(F)F  84.4 ± 0.6  -0.8 ± 0.6
O=CC(CCl)C(F)F >> O=CCC(Cl)C(F)F  87.0 ± 0.6  -1.1 ± 0.6
O=CC(CCl)C(F)F >> O=C[C@H](F)[C@H](F)CCl  98.0 ± 0.6  7.4 ± 0.6
COC(=O)CCC=O >> COC1(O)CC=CO1  47.9 ± 0.3  18.0 ± 0.3
COC(=O)CCC=O >> COC1=CCC(O)O1  53.9 ± 0.3  22.0 ± 0.3
COC(=O)CCC=O >> COC1CCC(=O)O1  68.0 ± 0.3  -3.5 ± 0.3
COC(=O)CCC=O >> COC(=O)C/C=C/O  71.9 ± 0.4  10.0 ± 0.3
COC(=O)CCC=O >> CO/C(O)=C\CC=O  73.8 ± 0.3  29.2 ± 0.3
COC(=O)CCC=O >> COC(=O)C/C=C\O  76.2 ± 0.3  10.2 ± 0.3
COC(=O)CCC=O >> CO/C(O)=C/CC=O  78.2 ± 0.3  26.1 ± 0.3
COC(=O)CCC=O >> CO.O=C=CCC=O  78.3 ± 0.3  43.2 ± 0.3
COC(=O)CCC=O >> C=O.O=CCCC=O  81.1 ± 0.3  35.9 ± 0.3
COC(=O)CCC=O >> C=CC(=O)OC.C=O  82.0 ± 0.3  32.5 ± 0.3
C#CCCC(C=O)OC(F)(F)F >> C=C(C=O)OC(F)(F)F.C=C=C  56.0 ± 0.8  24.7 ± 0.8
C#CCCC(C=O)OC(F)(F)F >> O[C@H]1C=C=CC[C@H]1OC(F)(F)F  56.5 ± 0.8  16.9 ± 0.8
C#CCCC(C=O)OC(F)(F)F >> C#CC/C=C/C=O.OC(F)(F)F  64.9 ± 0.8  11.7 ± 0.8
C#CCCC(C=O)OC(F)(F)F >> FC(F)(F)OC1CC=C=COC1  66.5 ± 0.8  13.1 ± 0.8
C#CCCC(C=O)OC(F)(F)F >> C#CCCC=C=O.OC(F)(F)F  85.0 ± 0.9  13.3 ± 0.8